Calculated barriers (gas phase, no zero-point energy; machine-learned potential, ±0.5 kcal/mol)

Reactions of NSC(=O)CSP

| product | barrier (kcal/mol) |
|---|---|
| C=C(O)SN.P=S | 37 |
| NS.O=C1CSP1 | 58 |
| NS/C(O)=C/SP | 69 |
| NS.O=C=CSP | 73 |